Loss of hydrogen, calculated reaction energy and barrier (electronic energies, gas phase; products apart, ions in contact; closed-shell steps only; machine-learned potential, ±0.5 kcal/mol)

reaction energy, barrier in kcal/mol
C[BH2-][OH+]CC(C)=O → CBOCC(C)=O.[H][H]: -15, 25
C[SiH](C)O → C[Si](C)=O.[H][H]: 44, 63
C/C(S)=C/CCCN → CC(=S)/C=C\CCN.[H][H]: 34, 64
CCC(CC)NN → CCC(CC)=[NH+][NH-].[H][H]: 42, 66
ClC1=C(Cl)CCCC1 → ClC1=CCCC=C1Cl.[H][H]: 38, 71
[BH3-]O/C(OCC(F)F)=[O+]\C → FC(F)COC1=[O+]C[BH2-]O1.[H][H]: 1, 80
C[SiH](C)O → C=[Si](C)O.[H][H]: 58, 84
ClCC1=CC(Br)N1 → ClCC1=CC(Br)=N1.[H][H]: 59, 89
COC[NH+]=C=NCCF → CO[C][NH+]=C=NCCF.[H][H]: 69, 96
CCCBNC → C=NBCCC.[H][H]: 43, 117